Easiest reactions found, calculated (gas phase, electronic energies; products apart; machine-learned potential)

reaction, reaction energy, barrier (kcal/mol)
NC/C(F)=C(\O)F>>NCC(F)C(=O)F,-22 ± 1,32 ± 1
NC/C(F)=C(\O)F>>F.NCC(F)=C=O,+20 ± 1,58 ± 1
NC/C(F)=C(\O)F>>F.NC=C=C(O)F,+23 ± 1,83 ± 1
BC(O)C(=C)C(C)(C)C>>CC(C)(C)[C@@]1(C)B[C@H]1O,+16 ± 1,25 ± 1
BC(O)C(=C)C(C)(C)C>>B[C@@H]1O[C@]1(C)C(C)(C)C,+5 ± 1,66 ± 1
C/C=C1/BCCOO1>>CC1OCCBC1=O,-52 ± 1,23 ± 2